Computed reactions, easiest found (electronic energies, gas phase; products apart; ±0.03 eV)

Start: CC[C@@](Cl)(O[C@@H](N)F)SN

| product | barrier (eV) | reaction energy (eV) |
|---|---|---|
| CCC(Cl)(OC=N)SN.F | 1.87 | 0.79 |
| C/C=C(\Cl)SN.NC(O)F | 3.16 | 0.70 |
| C/C=C(/Cl)SN.NC(O)F | 3.23 | 0.82 |


Start: C=C(S)C(C)(C)CC=C=O

| product | barrier (eV) | reaction energy (eV) |
|---|---|---|
| CC1(C)C[C@@H]2C(=O)C[C@@]21S | 0.89 | -0.01 |
| CC1(C)CCC(=O)CC1=S | 1.39 | -1.25 |
| CC(=S)C(C)(C)CC=C=O | 2.33 | -0.18 |
| C=C(S)C1(C)CCC(=O)C1 | 2.90 | -0.95 |


Start: O[C@@H]1CNB2C[C@H]2O1

| product | barrier (eV) | reaction energy (eV) |
|---|---|---|
| O=CCNB1CC1O | 1.82 | -0.17 |
| O=CCBNCC=O | 1.86 | -1.44 |
| OC(O)CNB1C=C1 | 2.88 | -0.42 |
| C[C@@H]1B=NC[C@@H](O)O1 | 3.06 | 0.28 |
| CNB1CC1OC=O | 3.32 | -0.74 |


Start: COC(C)(C)C=S

| product | barrier (eV) | reaction energy (eV) |
|---|---|---|
| C=O.CC(C)=CS | 1.74 | 0.42 |
| CO[C@@]1(C)S[C@@H]1C | 1.96 | -0.23 |
| COSC=C(C)C | 2.62 | 0.34 |
| C=C(C)C=S.CO | 2.80 | 0.55 |
| CC1(C)OCC1S | 2.95 | -0.15 |
| CC(C)=C=S.CO | 3.01 | 0.75 |


Start: C/C=C(/C)OC(C)N=C=O

| product | barrier (eV) | reaction energy (eV) |
|---|---|---|
| C/C=N/C(=O)C(C)C(C)=O | 1.09 | -0.24 |
| C=CO/C(C)=C\C.N#CO | 2.23 | 2.02 |
| C=CO/C(C)=C\C.N=C=O | 2.44 | 0.95 |
| C/C=C(/C)N=C=O.CC=O | 3.42 | 0.34 |


Start: NC=C=C1CCCC=N1

| product | barrier (eV) | reaction energy (eV) |
|---|---|---|
| [NH-]C=C=C1CCCC=[NH+]1 | 1.64 | 1.46 |
| N=C/C=C1/CCCC=N1 | 2.03 | -0.94 |
| N/C=C\C1=NC=CCC1 | 2.41 | -1.21 |
| N[C]/C=C1/CCCC=N1 | 2.56 | 0.61 |
| N=C/C=C1\CCCC=N1 | 3.04 | -0.87 |